Lowest calculated barriers found (electronic energies, gas phase; products apart; closed-shell steps only; ±0.6 kcal/mol)

product, barrier, reaction energy (kcal/mol)

Reactions of CC#CNP(C)O
CC#CN.CP=O	39.9	32.8
CC#C/N=P\C.O	55.6	36.8
CC=C=NP(C)O	75.3	-10.3
C.CC#C/N=P\O	78.9	12.9

Reactions of CC(C)CC(C)SO
C/C=C\C(C)C.OS	55.4	26.9
C=CCC(C)C.OS	55.5	27.7
CC(=S)CC(C)C.O	59.2	-1.7

Reactions of N#C[C@@]1(O)NN[C@@H](N=O)O1
N#CC(=O)NNC(O)N=O	35.7	-6.4
N#C[C@@]1(O)[NH+]=N[C@@H](N[O-])O1	36.8	15.4
C#N.O=NC1NNC(=O)O1	41.6	-3.4
N#CC(=O)OC(N=O)NN	43.5	1.5

Reactions of C=C1C=CCSN1CC
C=C.CC1=NSCC=C1	50.9	12.1
C=C(/C=C\C=S)NCC	55.0	2.8

Reactions of C=NC(O)(CN)CCC
C=N.CCCC(=O)CN	45.3	15.5
C/N=C(\O)CN.C=CC	54.6	20.4
CCCC1(O)CNCN1	54.8	-5.4
C=N/C(=C/CC)CN.O	64.6	21.6
CCC/C(CN)=N\CO	75.4	7.0
C=NC(=O)CCC.CN	90.8	13.9
C=N.C=N[C]CCC.O	94.1	70.2

Reactions of C[C@@]1(F)C[C@@]1(O)Cl
C=C(O)C(C)(F)Cl	43.1	-14.0
CC1(F)CC1=O.Cl	47.2	22.9
CC(C)(F)C(=O)Cl	55.7	-30.3
CC1(F)C=C1O.Cl	61.8	32.4
CC1=CC1(O)Cl.F	73.2	27.1
C[C@]1(Cl)C[C@]1(O)F	75.5	-4.2